Isomers by computed energy, kcal/mol (gas phase, electronic energies; best shapes found; machine-learned potential, ±0.6 kcal/mol)

CC=C=CCC(=O)C=N < CC#C/C=C/C(O)=C/N < CC#C[C@@H]1CC(=O)[C@H]1N < C=C=C=CC(N)C(C)=O < CC#C[C@@H]1C[C@]1(O)C=N
0.0, 1.3, 2.6, 9.6, 12.2

---

O=CC(Cl)C(=O)COP < O=C1COPC1COCl < O=C(/C=C/OCl)COP < OC(=C=COCl)COP
0.0, 22.4, 43.5, 69.8

---

CP(C)OB(O)CCC#N < CP(C)C1CB(O)OC1=N < CP(C)C(C#N)CB(O)O < CP(C)C(=C=N)CB(O)O ≈ [C-]#[N+]C(CP(C)C)B(O)O < CP(C)C1C/C1=N\B(O)O
0.0, 8.8, 8.9, 32.4, 32.4, 32.9

---

C#CCC(C#N)SC < C#C/C=N\C=C/SC < C#C/C=N\C=C\SC < CSC1=C=NC=CC1 < C=C=CN=C=CSC < CSC1CC#CC1=N
0.0, 18.3, 18.4, 23.6, 28.7, 55.0